Lowest calculated barriers found (gas phase, electronic energies; products apart, ions in contact; closed-shell steps only; from a machine-learned potential)

From FC1(Br)CC(=S)S1

| product | barrier (eV) | reaction energy (eV) | kind |
|---|---|---|---|
| FC(=S)CC(=S)Br | 2.11 ± 0.02 | 0.13 ± 0.02 |  |
| C=C(F)Br.S=C=S | 2.17 ± 0.02 | 0.14 ± 0.02 | retro-[2+2] cycloaddition |
| Br.FC1=CC(=S)S1 | 2.24 ± 0.02 | 1.14 ± 0.02 | loss of hydrogen bromide |
| F.S=C1C=C(Br)S1 | 2.78 ± 0.02 | 0.84 ± 0.02 | loss of hydrogen fluoride |
| FC1(Br)C=C(S)S1 | 3.04 ± 0.02 | 0.64 ± 0.02 | [1,3] hydrogen shift |

From N=C(F)C(=S)/C=N/O

| product | barrier (eV) | reaction energy (eV) | kind |
|---|---|---|---|
| N#CC(=S)C(=N)F.O | 2.68 ± 0.03 | -1.04 ± 0.02 | loss of water |
| NC1(F)C(=S)C=[N+]1[O-] | 2.72 ± 0.03 | 0.43 ± 0.03 |  |
| N=C(F)/C(S)=C\N=O | 2.96 ± 0.03 | 0.64 ± 0.02 | [1,5] hydrogen shift |
| N[C@]1(F)C(=S)[C@H]1N=O | 3.55 ± 0.02 | 2.00 ± 0.02 |  |
| C#N.N=C(F)C#[S+].[OH-] | 3.56 ± 0.09 | 3.14 ± 0.09 |  |

From CCNC(=O)[C@]1(C)C[C@@H]1O

| product | barrier (eV) | reaction energy (eV) | kind |
|---|---|---|---|
| CC/N=C(\O)C(C)(C)C=O | 2.23 ± 0.03 | 0.03 ± 0.03 |  |
| CCNC(=O)C(C)(C)C=O | 3.07 ± 0.03 | -0.60 ± 0.03 |  |
| CCNC(=O)C(C)CC=O | 3.18 ± 0.03 | -0.63 ± 0.03 |  |

From CC#CC(O)/C=C(/C)S

| product | barrier (eV) | reaction energy (eV) | kind |
|---|---|---|---|
| CC#C/C=C/C(C)=S.O | 1.12 ± 0.03 | 0.05 ± 0.03 | loss of water |
| CC#C/C=C\C(C)=S.O | 1.35 ± 0.03 | 0.12 ± 0.03 | loss of water |
| C#CC.CC(=S)/C=C\O | 1.58 ± 0.03 | 0.29 ± 0.03 |  |
| CC#CC(O)CC(C)=S | 2.37 ± 0.03 | -0.16 ± 0.03 |  |
| C=C=C1[C@H]([C@@H](C)S)[C@@H]1O | 2.72 ± 0.03 | 0.81 ± 0.03 |  |
| C=C=C=C/C=C(/C)S.O | 3.07 ± 0.03 | 0.65 ± 0.03 | loss of water |
| CC#CC=C=C(C)S.O | 3.33 ± 0.03 | 0.94 ± 0.03 | loss of water |